Isomers, calculated energies in eV (electronic energies, gas phase; best shapes found; ±0.02 eV)

NC12COBC1=NOC2=O  0.00
[NH2+]=C1COC2=NOC(=O)[BH-]12  1.95
NC12BC(=NOC1=O)OC2  3.73

C/C=N\CC(C)C=N  0.00
C=NC(C)N/C=C\C  0.23
C=NC(C)N/C=C/C  0.25
C=CN1CC(C)CN1  0.64